Calculated reactions (gas phase, electronic energies; products apart; closed-shell steps only; machine-learned potential)

CC#CC(C)(C)[O:1][NH:2][CH3:3]>>CC#CC(C)(C)[OH:1].[NH:2]=[CH2:3]
broken O1–N2, C3–H4; formed O1–H4
Ea = 2.57 ± 0.03 eV, reaction energy -0.75 ± 0.03 eV

CN[O:3][C:2](C)(C)C#C[CH3:1]>>CN[OH:3].C[C:2](C)=C=C=[CH2:1]
broken C1–H4, C2–O3; formed O3–H4
Ea = 3.19 ± 0.03 eV, reaction energy 1.15 ± 0.03 eV

CCNC(S[NH2:1])[C:2](C)=[NH:3]>>CCN[C@@H]1S[NH:1][C@@:2]1(C)[NH2:3]
broken N1–H4; formed N1–C2, N3–H4
Ea = 2.73 ± 0.03 eV, reaction energy 0.29 ± 0.03 eV

CC(=N)C(SN)[NH:3][CH2:2][CH3:1]>>CC(=N)C(SN)[N:3]=[CH2:2].[CH4:1]
broken C1–C2, N3–H4; formed C1–H4
Ea = 3.92 ± 0.09 eV, reaction energy 0.93 ± 0.03 eV